Computed reactions, easiest found (electronic energies, gas phase; products apart)

# CC#CSCCS
  CC1[C]SCCS1   energy change 13 ± 1 kcal/mol; barrier 42 ± 1 kcal/mol
  C=CS.CC=C=S   energy change 14 ± 1 kcal/mol; barrier 44 ± 1 kcal/mol
  CC=C1SCCS1   energy change -33 ± 1 kcal/mol; barrier 51 ± 2 kcal/mol
# COC1=C=CC(O)C(=O)O1
  C#CC(=O)OC.O=C=CO   energy change 22 ± 1 kcal/mol; barrier 45 ± 1 kcal/mol
  COc1ccc(O)c(=O)o1   energy change -56 ± 1 kcal/mol; barrier 64 ± 1 kcal/mol
  COC1=C=CC(O)=C(O)O1   energy change 8 ± 1 kcal/mol; barrier 84 ± 1 kcal/mol
# C/N=C(\O)[C@@H]1C=NS[C@@H]1O
  CN=C=O.O.c1cnsc1   energy change -4 ± 1 kcal/mol; barrier 43 ± 1 kcal/mol
  C/N=C(\O)C(C=O)/C=N\S   energy change 17 ± 1 kcal/mol; barrier 53 ± 1 kcal/mol
# C[Si](N)(O)N=O
  C[Si](N)([O-])[NH+]=O   energy change 21 ± 2 kcal/mol; barrier 36 ± 2 kcal/mol
  C[Si]([NH3+])([O-])N=O   energy change 27 ± 2 kcal/mol; barrier 43 ± 2 kcal/mol
  CN1O[Si]1(N)O   energy change -21 ± 2 kcal/mol; barrier 60 ± 2 kcal/mol
  C[Si]1(O)NN1O   energy change 30 ± 2 kcal/mol; barrier 66 ± 2 kcal/mol
# OC1CCC2=C1N(Cl)N2
  N=C1CCC(O)/C1=N\Cl   energy change -63 ± 1 kcal/mol; barrier 10 ± 1 kcal/mol
  Cl.OC1CC=C2NN=C21   energy change -7 ± 1 kcal/mol; barrier 43 ± 2 kcal/mol
  ClN1NC2=C1C=CC2.O   energy change 14 ± 1 kcal/mol; barrier 67 ± 1 kcal/mol
# CNN(S)C(C)C(C)=O
  C[NH2+]N([S-])C(C)C(C)=O   energy change 17 ± 1 kcal/mol; barrier 36 ± 1 kcal/mol
  C=C(O)C(C)N(S)NC   energy change 14 ± 1 kcal/mol; barrier 72 ± 1 kcal/mol
  CNN1SO[C@@H](C)[C@@H]1C   energy change 8 ± 1 kcal/mol; barrier 75 ± 1 kcal/mol